[R]C=CO with methanethiol (addition): calculated barriers for 7 substituents R (gas phase, electronic energies; relative to separate molecules; lowest routes found; ±0.6 kcal/mol)

R = bromo: CS.O/C=C\Br → CSC(O)CBr

barrier, kcal/mol
CS.O/C=C\Br → CSC(O)CBr: 42.6
C#CC/C=C\O.CS → C#CCCC(O)SC: 42.9
CC(=O)O/C=C\O.CS → CSC(O)COC(C)=O: 43.2
CS.O/C=C\O → CSC(O)CO: 44.2
CS.O/C=C\c1ccc(F)cc1 → CSC(O)Cc1ccc(F)cc1: 46.4
CS.O=C(O)C/C=C\O → CSC(O)CCC(=O)O: 48.3
CS.NC/C=C\O → CSC(O)CCN: 50.0